Calculated reactions (electronic energies, gas phase; relative to separate molecules; closed-shell steps only)

Reactant: CN1C[C@]2(C)OCCOC[C@H]12
Product: C=NC.CC1=CCOCCO1
Barrier: 255 ± 9 kJ/mol

Reactant: CC1=N[C@H]2C[C@@H]1CC2=O
Product: C=C1[C@@H]2C[C@@H]3N1[C@]3(O)C2
Barrier: 338 ± 3 kJ/mol

Reactant: CC1=N[C@H]2C[C@@H]1CC2=O
Product: C[C@H]1[C@@H]2C=CN1C(=O)C2
Barrier: 347 ± 3 kJ/mol

Reactant: CC1=N[C@H]2C[C@@H]1CC2=O
Product: CC1=N[C@H]2CC[C@@H]1C2=O
Barrier: 452 ± 3 kJ/mol

Reactant: CCCC(C=N)CCO
Product: CCC[C@H]1CCO[C@@H]1N
Barrier: 184 ± 3 kJ/mol

Reactant: CCCC(C=N)CCO
Product: OCCC1[CH-][NH2+]CCC1
Barrier: 310 ± 9 kJ/mol

Reactant: CCCC(C=N)CCO
Product: N[C@H]1CCC[C@@H]1CCO
Barrier: 366 ± 3 kJ/mol

Reactant: CCCC(C=N)CCO
Product: C=O.CCCC(C)C=N
Barrier: 395 ± 3 kJ/mol

Reactant: CCCC(C=N)CCO
Product: CCCC1CCONC1
Barrier: 420 ± 3 kJ/mol

Reactant: CCCC(C=N)CCO
Product: CCCCCCOC=N
Barrier: 423 ± 3 kJ/mol

Reactant: CCCC(C=N)CCO
Product: C#N.CCCCCCO
Barrier: 442 ± 9 kJ/mol

Reactant: C[C@H]1C[C@H](Cl)[C@]1(C)S
Product: C[C@H]1C=C[C@]1(C)S.Cl
Barrier: 255 ± 2 kJ/mol

Reactant: C[C@H]1C[C@H](Cl)[C@]1(C)S
Product: CC(=S)C(C)CCCl
Barrier: 277 ± 2 kJ/mol

Reactant: C[C@H]1C[C@H](Cl)[C@]1(C)S
Product: CCCC(Cl)C(C)=S
Barrier: 283 ± 2 kJ/mol

Reactant: C[C@H]1C[C@H](Cl)[C@]1(C)S
Product: CC1=C(C)C(Cl)C1.S
Barrier: 305 ± 2 kJ/mol

Reactant: C[C@H]1C[C@H](Cl)[C@]1(C)S
Product: C=C1[C@@H](C)C[C@@H]1Cl.S
Barrier: 305 ± 3 kJ/mol

Reactant: C[C@H]1C[C@H](Cl)[C@]1(C)S
Product: C[C@H]1C[C@]1(C)[C@@H](S)Cl
Barrier: 316 ± 9 kJ/mol

Reactant: NC1N=CN1
Product: N=C/N=C/N
Barrier: 36 ± 1 kJ/mol

Reactant: NC1N=CN1
Product: C#N.N=CN
Barrier: 196 ± 2 kJ/mol

Reactant: O=C=NOCC(O)(F)Cl
Product: Cl.O=C=NOCC(=O)F
Barrier: 159 ± 3 kJ/mol

Reactant: O=C=NOCC(O)(F)Cl
Product: N#CO.O=CC(O)(F)Cl
Barrier: 177 ± 3 kJ/mol

Reactant: O=C=NOCC(O)(F)Cl
Product: F.O=C=NOCC(=O)Cl
Barrier: 187 ± 3 kJ/mol

Reactant: O=C=NOCC(O)(F)Cl
Product: Cl.O=C=NO/C=C(\O)F
Barrier: 223 ± 3 kJ/mol

Reactant: O=C=NOCC(O)(F)Cl
Product: F.O=C=NO/C=C(/O)Cl
Barrier: 277 ± 3 kJ/mol

Reactant: CC(=C(O)O)/C(C)=N/O
Product: C/C(NO)=C(\C)C(=O)O
Barrier: 18 ± 3 kJ/mol

Reactant: C#CC(=C)CS.PC1C=N1
Product: P[C@H]1[C@@H]2C=C=C(CS)CN12
Barrier: 91 ± 3 kJ/mol

Reactant: C#CC(=C)CS.PC1C=N1
Product: C#CC(C)(CS)N1C=C1P
Barrier: 157 ± 3 kJ/mol

Reactant: C#CC(=C)CS.PC1C=N1
Product: C#C[C@H](CS)CP[C@H]1C=N1
Barrier: 261 ± 3 kJ/mol

Reactant: CC(=O)CP(N)O
Product: C=C(C)O.N=PO
Barrier: 138 ± 2 kJ/mol

Reactant: CC(=O)CP(N)O
Product: C=C(C)OP(N)O
Barrier: 173 ± 2 kJ/mol

Reactant: CC(=O)CP(N)O
Product: CC(=O)CP=N.O
Barrier: 245 ± 2 kJ/mol

Reactant: CC(=O)CP(N)O
Product: CC(C)=O.NP=O
Barrier: 251 ± 2 kJ/mol

Reactant: CC(=O)CP(N)O
Product: C=C(O)CP(N)O
Barrier: 304 ± 2 kJ/mol

Reactant: CCC(C(=O)CN)C(C)C
Product: CCC(=O)C(CN)C(C)C
Barrier: 338 ± 9 kJ/mol

Reactant: CCC(C(=O)CN)C(C)C
Product: C=N.CCC(C=O)C(C)C
Barrier: 404 ± 9 kJ/mol

Reactant: C=C(C)N1C[C@H]([SiH3])[C@H]1OC
Product: C=NC(=C)C.CO/C=C/[SiH3]
Barrier: 265 ± 3 kJ/mol

Reactant: C=C(C#CC)SC(C)=O
Product: C=C=C=C(C)OC(C)=S
Barrier: 188 ± 3 kJ/mol

Reactant: C=C(C#CC)SC(C)=O
Product: C#CC#CC.CC(O)=S
Barrier: 251 ± 3 kJ/mol

Reactant: C=C(C#CC)SC(C)=O
Product: C=C(O)SC(=C)C#CC
Barrier: 296 ± 3 kJ/mol

Reactant: C=C(C#CC)SC(C)=O
Product: C=C=C=C=C.CC(=O)S
Barrier: 317 ± 3 kJ/mol

Reactant: C=C(C#CC)SC(C)=O
Product: CC1=C=C2COC1(C)S2
Barrier: 327 ± 3 kJ/mol